Calculated start, saddle point and product (gas phase, no zero-point energy; ±2 kJ/mol)

N=C(N)CCON → NC1(N)CCON1

16
reactant, positions in Å
N 0.86 0.29 1.74
C -0.07 -0.34 1.14
N -0.40 -1.67 1.31
C -1.02 0.42 0.24
C -0.32 1.42 -0.67
O 0.08 0.86 -1.91
N 0.90 -0.29 -1.66
H 1.41 -0.33 2.33
H 0.31 -2.23 1.76
H -0.81 -2.12 0.51
H -1.71 0.96 0.89
H -1.61 -0.26 -0.37
H 0.53 1.85 -0.14
H -1.00 2.22 -0.95
H 1.84 0.09 -1.54
H 0.90 -0.75 -2.56

16
transition state, 187 kJ/mol above the reactant
N 1.15 0.07 1.14
C -0.03 -0.46 0.76
N -0.45 -1.66 1.22
C -1.05 0.41 0.12
C -0.43 1.45 -0.82
O 0.20 0.84 -1.90
N 1.07 -0.15 -1.31
H 1.72 -0.58 1.65
H 0.24 -2.33 1.50
H -1.28 -2.05 0.82
H -1.59 0.94 0.91
H -1.76 -0.20 -0.44
H 0.27 2.07 -0.25
H -1.21 2.09 -1.23
H 1.55 0.26 0.07
H 1.48 -0.58 -2.14

16
product, -17 kJ/mol relative to the reactant
N 1.26 0.30 1.04
C 0.27 -0.40 0.25
N 0.07 -1.76 0.70
C -1.02 0.41 0.23
C -0.65 1.52 -0.73
O 0.34 0.97 -1.62
N 0.72 -0.34 -1.15
H 1.13 0.09 2.02
H 0.92 -2.29 0.58
H -0.67 -2.22 0.18
H -1.30 0.78 1.22
H -1.83 -0.20 -0.16
H -0.19 2.36 -0.20
H -1.48 1.88 -1.33
H 2.19 -0.01 0.76
H 0.12 -0.98 -1.66

Bond lengths, start to saddle to product (Å; atoms in order): N7–H15 1.02, 1.52, 2.42; N1–H15 3.43, 1.15, 1.01; C2–N7 2.96, 2.36, 1.47